Substituent effects on [R]C[Si](C)(C)Cl with borane, calculated (gas phase, electronic energies; reactants and products apart; lowest routes found; machine-learned potential, ±0.03 eV)

R = cyanomethyl: B.C[Si](C)(Cl)CCC#N → BC[Si](C)(Cl)CCC#N.[H][H]

barrier, reaction energy (eV)
- H  0.66  -0.07
- methoxycarbonyl  0.78  -0.07
- dimethylphosphino  0.78  -0.08
- trifluoromethyl  0.86  -0.06
- methoxymethyl  0.86  -0.04
- cyanomethyl  0.88  -0.06